Calculated start, saddle point and product (gas phase, electronic energies; ±0.7 kcal/mol)

CC1CCC(O)=C1SC#CO → C#CO.CC1CCC(=O)C1=S

Start (Å)
C -0.54 2.18 -0.65
C -0.62 0.85 0.08
C -2.05 0.26 0.12
C -1.91 -1.27 0.02
C -0.56 -1.42 -0.59
O -0.16 -2.63 -1.01
C 0.15 -0.27 -0.58
S 1.79 -0.19 -1.18
C 2.67 -0.07 0.26
C 3.31 0.01 1.28
O 4.01 0.20 2.37
H -1.14 2.93 -0.14
H -0.91 2.08 -1.67
H 0.49 2.54 -0.69
H -0.24 0.98 1.10
H -2.60 0.63 -0.75
H -2.60 0.58 1.01
H -1.92 -1.75 1.00
H -2.69 -1.73 -0.59
H 0.76 -2.56 -1.29
H 4.24 -0.65 2.76

Saddle point (Å), 38.3 kcal/mol above the start
C -0.72 2.40 -0.90
C -0.79 1.15 -0.05
C -2.18 0.49 -0.03
C -1.92 -0.98 0.32
C -0.55 -1.22 -0.26
O 0.04 -2.35 -0.27
C 0.07 0.00 -0.54
S 1.74 0.05 -0.81
C 2.26 -1.30 0.40
C 3.31 -1.23 1.07
O 4.36 -1.12 1.80
H -1.39 3.17 -0.51
H -1.01 2.18 -1.93
H 0.29 2.81 -0.91
H -0.50 1.40 0.98
H -2.61 0.56 -1.03
H -2.86 0.98 0.67
H -1.87 -1.14 1.40
H -2.65 -1.68 -0.09
H 1.35 -2.06 0.22
H 5.14 -1.41 1.31

Product (Å), 13.5 kcal/mol from the start
C -0.70 2.52 -1.03
C -0.79 1.21 -0.28
C -2.20 0.60 -0.19
C -1.96 -0.86 0.21
C -0.65 -1.22 -0.46
O -0.21 -2.32 -0.66
C 0.04 0.09 -0.84
S 1.38 0.16 -1.73
C 2.61 -2.04 0.95
C 3.37 -1.70 1.81
O 4.14 -1.32 2.80
H -1.34 3.27 -0.56
H -1.04 2.38 -2.06
H 0.32 2.89 -1.06
H -0.42 1.36 0.75
H -2.66 0.65 -1.17
H -2.83 1.13 0.51
H -1.81 -0.95 1.29
H -2.74 -1.56 -0.08
H 1.94 -2.34 0.17
H 5.05 -1.26 2.49

Bond lengths, start to saddle to product (Å; atoms in order): O6–H20 0.97, 1.43, 2.31; S8–C9 1.69, 1.88, 3.68; C9–H20 3.50, 1.20, 1.06


CBBCC(Cl)OC → CBB/C=C/OC.Cl (loss of hydrogen chloride)

Start (Å)
C -2.93 0.57 -2.02
B -1.72 -0.35 -1.65
B -0.39 0.15 -0.80
C -0.32 0.25 0.77
C 1.08 0.26 1.31
Cl 1.07 0.58 3.11
O 1.66 -0.96 1.03
C 3.05 -1.02 1.30
H -2.80 1.64 -1.85
H -3.76 0.24 -1.37
H -3.28 0.40 -3.04
H -1.79 -1.49 -1.99
H 0.58 0.54 -1.40
H -0.89 -0.53 1.28
H -0.81 1.20 1.02
H 1.68 1.08 0.91
H 3.24 -0.93 2.36
H 3.39 -1.98 0.94
H 3.57 -0.22 0.76

Saddle point (Å), 32.8 kcal/mol above the start
C -3.09 1.05 -1.70
B -1.82 0.18 -1.97
B -0.38 0.29 -1.14
C -0.07 -0.44 0.19
C 1.29 -0.53 0.58
Cl 0.69 1.49 2.31
O 1.71 -1.45 1.37
C 2.99 -1.21 2.00
H -2.92 1.97 -1.13
H -3.73 0.41 -1.08
H -3.66 1.27 -2.60
H -1.90 -0.65 -2.83
H 0.50 0.98 -1.57
H -0.70 -1.20 0.61
H -0.11 0.54 0.97
H 2.00 0.22 0.24
H 2.82 -0.46 2.77
H 3.30 -2.16 2.41
H 3.70 -0.85 1.26

Product (Å), 8.2 kcal/mol from the start
C -3.01 1.07 -1.58
B -1.82 0.16 -2.06
B -0.34 0.10 -1.29
C 0.03 -0.78 -0.10
C 1.28 -0.70 0.40
Cl 0.11 1.63 2.71
O 1.70 -1.43 1.43
C 2.98 -1.07 1.95
H -2.75 1.86 -0.88
H -3.69 0.38 -1.07
H -3.58 1.49 -2.41
H -2.02 -0.53 -3.02
H 0.53 0.83 -1.69
H -0.64 -1.49 0.38
H -0.07 0.88 1.69
H 2.01 -0.01 -0.02
H 2.92 -0.11 2.46
H 3.26 -1.84 2.65
H 3.72 -1.02 1.15

Bond lengths, start to saddle to product (Å; atoms in order): C4–H15 1.10, 1.25, 2.44; C5–Cl6 1.83, 2.72, 3.48; Cl6–H15 2.88, 1.83, 1.28